Computed reactions, easiest found (electronic energies, gas phase; relative to separate molecules; from a machine-learned potential, ±9 kJ/mol)

C/C=C/N=S.CCC#CCO
→ CCC1=C(CO)C(C)C=NS1: barrier 58 kJ/mol; reaction energy -300 kJ/mol